Easiest reactions found, calculated (gas phase, electronic energies; relative to separate molecules; ±0.9 kcal/mol)

CCC1=C2CC12.S=[C-]/N=C1/C2O[S+]12

| product | reaction energy (kcal/mol) | barrier (kcal/mol) |
|---|---|---|
| CCC1=CC/C1=C1\N=C(C=O)SS1 | -111.0 | 2.9 |
| CC[C@@]1(S/C=N/[C-]2C3O[S+]23)C2=C[C@@H]21 | 0.9 | 28.6 |